Calculated start, saddle point and product (electronic energies, gas phase; ±0.6 kcal/mol)

CC([OH2+])c1ccc(Cl)cc1 → CC(O)C1C=C[C+](Cl)C=C1 ([1,3] hydrogen shift)

Start (Å)
C 1.82 -0.43 1.72
C 0.35 -0.32 1.43
O -0.21 -1.88 1.51
C -0.11 0.19 0.13
C 0.65 0.06 -1.04
C 0.17 0.54 -2.24
C -1.08 1.16 -2.28
Cl -1.66 1.77 -3.77
C -1.85 1.31 -1.13
C -1.36 0.81 0.07
H 2.21 0.58 1.76
H 2.00 -0.89 2.69
H 2.36 -0.97 0.95
H -0.22 0.08 2.26
H -0.63 -2.11 0.67
H 0.49 -2.52 1.70
H 1.63 -0.41 -1.01
H 0.76 0.45 -3.15
H -2.81 1.80 -1.18
H -1.95 0.93 0.97

Saddle point (Å), 30 kcal/mol above the start
C 1.88 -0.53 1.69
C 0.40 -0.33 1.54
O -0.34 -1.62 1.57
C -0.11 0.11 0.17
C 0.71 0.12 -1.00
C 0.20 0.56 -2.20
C -1.11 1.04 -2.26
Cl -1.73 1.58 -3.75
C -1.93 1.09 -1.13
C -1.42 0.65 0.08
H 2.40 0.42 1.60
H 2.10 -0.94 2.68
H 2.28 -1.22 0.94
H -0.01 0.28 2.33
H -0.55 -1.14 0.28
H 0.24 -2.37 1.78
H 1.73 -0.23 -0.95
H 0.80 0.55 -3.10
H -2.94 1.47 -1.20
H -2.04 0.67 0.97

Product (Å), +10 kcal/mol from the start
C 1.87 -0.89 1.45
C 0.48 -0.30 1.36
O -0.44 -0.97 2.19
C -0.15 -0.45 -0.07
C 0.70 0.07 -1.15
C 0.23 0.93 -2.09
C -1.12 1.35 -2.01
Cl -1.69 2.43 -3.16
C -2.01 0.89 -1.01
C -1.54 0.02 -0.08
H 2.60 -0.32 0.88
H 2.20 -0.87 2.49
H 1.87 -1.93 1.11
H 0.51 0.77 1.59
H -0.19 -1.55 -0.18
H -0.12 -0.95 3.10
H 1.73 -0.27 -1.20
H 0.85 1.31 -2.88
H -3.03 1.23 -1.01
H -2.18 -0.34 0.71

Changing bonds at start, saddle and product (Å; atoms numbered as listed): O3–H15 0.97, 1.39, 2.46; C4–H15 2.42, 1.33, 1.11


CO[SiH](C)SSC → COS[SiH](C)SC

Start (Å)
C -0.16 -1.44 2.33
O -0.19 -1.83 0.96
Si 0.01 -0.76 -0.25
C -0.00 -1.71 -1.83
S -1.59 0.67 -0.16
S -0.72 1.93 -1.55
C 0.24 3.02 -0.48
H 0.31 -2.24 2.90
H -1.17 -1.28 2.70
H 0.42 -0.53 2.47
H 1.26 0.00 -0.06
H 0.07 -1.03 -2.68
H -0.92 -2.29 -1.92
H 0.85 -2.40 -1.87
H 1.00 2.46 0.05
H 0.71 3.76 -1.14
H -0.42 3.53 0.22

Saddle point (Å), 64 kcal/mol above the start
C -0.08 -1.40 2.24
O -0.67 -1.50 0.95
Si -0.05 -0.30 -0.52
C 0.09 -1.54 -1.88
S -1.78 0.15 0.41
S -0.73 1.67 -1.53
C 0.14 2.86 -0.48
H 0.73 -2.14 2.30
H -0.82 -1.61 3.00
H 0.34 -0.40 2.41
H 1.23 0.10 0.11
H 0.75 -1.16 -2.67
H -0.89 -1.72 -2.32
H 0.47 -2.48 -1.50
H 0.23 2.48 0.53
H 1.13 3.04 -0.89
H -0.42 3.79 -0.47

Product (Å), +34 kcal/mol from the start
C 0.23 -1.35 2.51
O -0.53 -1.78 1.38
Si -0.01 -0.11 -0.91
C -0.03 -1.40 -2.24
S -1.40 -0.53 0.66
S -0.60 1.74 -1.73
C -0.18 2.84 -0.34
H 0.70 -2.23 2.92
H -0.42 -0.89 3.26
H 0.99 -0.63 2.21
H 1.32 -0.02 -0.27
H 0.77 -1.22 -2.96
H -0.99 -1.40 -2.76
H 0.12 -2.39 -1.80
H -0.65 2.50 0.57
H 0.90 2.90 -0.21
H -0.56 3.82 -0.60

Bond lengths, start to saddle to product (Å; atoms in order): O2–Si3 1.63, 2.00, 2.88; S5–S6 2.06, 2.68, 3.40; O2–S5 3.08, 2.06, 1.68; Si3–S6 3.07, 2.31, 2.11